Calculated reactions (electronic energies, gas phase; products apart; closed-shell steps only; from a machine-learned potential)

CCC(=O)O[CH:1]1[CH2:2][CH2:3]1>>CCC(=O)O[CH2:1][CH:3]=[CH2:2]
broken C1–C2, C3–H4; formed C1–H4
barrier 239 ± 9 kJ/mol   reaction energy -29 ± 1 kJ/mol

CCC(=O)O[CH:1]1[CH2:2][CH2:3]1>>CCC(=O)O[C:1]([CH3:2])=[CH2:3]
broken C1–H4, C2–C3; formed C2–H4
barrier 293 ± 8 kJ/mol   reaction energy -43 ± 1 kJ/mol

C[CH2:1]C(OC1CC1)=[O:2]>>C/[CH:1]=C(\OC1CC1)[OH:2]
broken C1–H3; formed O2–H3
barrier 314 ± 1 kJ/mol   reaction energy 117 ± 1 kJ/mol

C[CH2:1][C:2](=O)[O:3]C1CC1>>C1CC1[OH:3].C[CH:1]=[C:2]=O
broken C1–H4, C2–O3; formed O3–H4
barrier 320 ± 1 kJ/mol   reaction energy 170 ± 1 kJ/mol

CB(S)C(C)[CH2:1][CH2:2][OH:3]>>CB(S)C(C)[CH:1]=[CH2:2].[OH2:3]
broken C1–H4, C2–O3; formed O3–H4
barrier 298 ± 2 kJ/mol   reaction energy 43 ± 2 kJ/mol

CB(S)C(C)[CH2:1][CH2:2][OH:3]>>CB(S)C(C)[CH3:1].[CH2:2]=[O:3]
broken C1–C2, O3–H4; formed C1–H4
barrier 385 ± 2 kJ/mol   reaction energy 76 ± 2 kJ/mol

PC1=N[CH:1]([SH:2])[CH:3]=C1>>PC1=C[CH:3]([SH:2])[CH:1]=N1
broken C1–S2; formed S2–C3
barrier 119 ± 2 kJ/mol   reaction energy 10 ± 2 kJ/mol

PC1=N[CH:1](S)[CH:2]=C1>>PC1=C[CH2:2][C:1](S)=N1
broken C1–H3; formed C2–H3
barrier 119 ± 2 kJ/mol   reaction energy -19 ± 2 kJ/mol

PC1=[N:1]C([SH:2])[CH:3]=C1>>PC1=C[C@H:3]2[C@@H]([NH:1]1)[S:2]2
broken S2–H4; formed N1–H4, S2–C3
barrier 127 ± 2 kJ/mol   reaction energy 7 ± 2 kJ/mol

PC1=[N:1][CH:2](S)C=C1>>Pc1cc[c:2](S)[nH:1]1
broken C2–H3; formed N1–H3
barrier 150 ± 2 kJ/mol   reaction energy -75 ± 2 kJ/mol

C=C/C(=C(\C)[SiH2][C:2](OC)=[CH2:3])[NH2:1]>>C=CC1=C(C)[SiH2][C:2](OC)([CH3:3])[NH:1]1
broken N1–H4; formed N1–C2, C3–H4
barrier 217 ± 3 kJ/mol   reaction energy -46 ± 3 kJ/mol

C=C/C([NH2:1])=[C:2](\C)[SiH2]C(=C)OC>>C=CC(=[NH:1])[CH:2](C)[SiH2]C(=C)OC
broken N1–H3; formed C2–H3
barrier 245 ± 3 kJ/mol   reaction energy 2 ± 3 kJ/mol